Substituent effects on [R]CC(CO)OC (loss of formaldehyde), calculated (gas phase, no zero-point energy; closed-shell steps only; lowest routes found)

R = methylthio: COC(CO)CSC → C=O.COCCSC

barrier, kJ/mol
CCCC(CO)OC → C=O.CCCCOC: 393 ± 1
COC(CO)CSC → C=O.COCCSC: 400 ± 2
COC(CO)COC(F)(F)F → C=O.COCCOC(F)(F)F: 424 ± 3
COC(CO)CN(C)C → C=O.COCCN(C)C: 432 ± 3
C=C(C)CC(CO)OC → C=C(C)CCOC.C=O: 436 ± 2
COC(CO)CC1CCC1 → C=O.COCCC1CCC1: 439 ± 2
COC(C)CO → C=O.CCOC: 440 ± 1